Easiest reactions found, calculated (gas phase, no zero-point energy; reactants and products apart; closed-shell steps only; machine-learned potential, ±2 kJ/mol)

Reactant: FC12CCP1C2.[PH2]#[N+]/C=C/[S-]
Product: F[C@@]12CCP1[C@@H]2S/C=C/NP
Barrier: 271 kJ/mol
Reaction energy: -100 kJ/mol

Reactant: C=CN/C(BC)=C/[SiH3]
Product: C/[BH-]=C1\[NH+]=CCC1[SiH3]
Barrier: 207 kJ/mol
Reaction energy: -5 kJ/mol

Reactant: C=CN/C(BC)=C/[SiH3]
Product: CBC#C[SiH3].CC=N
Barrier: 238 kJ/mol
Reaction energy: 78 kJ/mol

Reactant: C=CN/C(BC)=C/[SiH3]
Product: CBC(=C\[SiH3])/N=C/C
Barrier: 280 kJ/mol
Reaction energy: -7 kJ/mol

Reactant: C=CN/C(BC)=C/[SiH3]
Product: C=C/N=C\C([SiH3])BC
Barrier: 330 kJ/mol
Reaction energy: -1 kJ/mol

Reactant: CSc1cocn1.N=C/C=C\F
Product: CSC1=N[C@@H]2O[C@H]1[C@@H](F)[C@H]2C=N
Barrier: 104 kJ/mol
Reaction energy: -76 kJ/mol

Reactant: CSc1cocn1.N=C/C=C\F
Product: CSC1=N[C@@H]2O[C@H]1N[C@@H]2/C=C\F
Barrier: 123 kJ/mol
Reaction energy: -34 kJ/mol